Computed reactions and their energies (electronic energies, gas phase; reactants and products apart; closed-shell steps only; ±0.6 kcal/mol)

reactant: FB(F)F.FC(F)CBr
product: F.FB(F)C(Br)C(F)F
reaction energy: 32.9 kcal/mol

reactant: CC(=O)O.CC(C)(C)CBr
product: CC(C)(C)C(Br)C(C)(O)O
reaction energy: 6.9 kcal/mol

reactant: FCC#CBr.O=C(Cl)CO
product: O=C(CO)/C(Br)=C(\Cl)CF
reaction energy: -34.6 kcal/mol

reactant: FCC#CBr.O=C(Cl)CO
product: O/C=C(\Cl)O/C(=C/Br)CF
reaction energy: -18.1 kcal/mol

reactant: FCC#CBr.O=C(Cl)CO
product: OCC(O)(Cl)C(Br)=C=CF
reaction energy: -14.5 kcal/mol

reactant: FCC#CBr.O=C(Cl)CO
product: O=C(Cl)CO/C(Br)=C/CF
reaction energy: -35.8 kcal/mol

reactant: FCC#CBr.O=C(Cl)CO
product: OCC(Cl)OC(Br)=C=CF
reaction energy: -3.9 kcal/mol

reactant: CC(=O)[C@]1(C[SiH3])C[C@H]1O
product: CC1=C(C[SiH3])CC(O)O1
reaction energy: -14.7 kcal/mol

reactant: CC(=O)[C@]1(C[SiH3])C[C@H]1O
product: CC(=O)[C@@]12C[SiH2]O[C@@H]1C2.[H][H]
reaction energy: -11.4 kcal/mol

reactant: CC(=O)[C@]1(C[SiH3])C[C@H]1O
product: C/C(O)=C(/C[SiH3])CC=O
reaction energy: -5.9 kcal/mol

reactant: CC(=O)[C@]1(C[SiH3])C[C@H]1O
product: C[C@@H]1O[SiH2]C[C@]12C[C@H]2O
reaction energy: -29.0 kcal/mol

reactant: CC(=O)[C@]1(C[SiH3])C[C@H]1O
product: CC(=O)[C@]1(C)C[C@H]1O[SiH3]
reaction energy: -23.9 kcal/mol

reactant: CC(=O)[C@]1(C[SiH3])C[C@H]1O
product: C=C(O)[C@]1(C[SiH3])C[C@H]1O
reaction energy: 12.5 kcal/mol

reactant: CC(=O)[C@]1(C[SiH3])C[C@H]1O
product: CC(=O)C(C)(C=O)C[SiH3]
reaction energy: -14.1 kcal/mol